Calculated reaction energies (gas phase, no zero-point energy; relative to separate molecules; closed-shell steps only; ±0.6 kcal/mol)

reactant: CC(C)C1[CH2:1][S:2]1.O=C(O)[CH3:3]
product: CC(C)C([CH2:1][CH2:3]C(=O)O)[SH:2]
bonds: broken C1–S2, C3–H4; formed C1–C3, S2–H4
reaction energy: -18.1 kcal/mol

reactant: CC(C)[CH:1]1CS1.C[C:2](O)=[O:3]
product: CC(C)[C:1]1([C:2](C)(O)[OH:3])CS1
bonds: broken C1–H4; formed C1–C2, H4–O3
reaction energy: 3.3 kcal/mol

* * *

reactant: BrC1[CH2:1][S:2]1.C=[PH:3]
product: C=[P:3][CH2:1]C(Br)[SH:2]
bonds: broken C1–S2, P3–H4; formed C1–P3, S2–H4
reaction energy: -26.3 kcal/mol

reactant: Br[CH:2]1C[S:1]1.[CH2:3]=[PH:4]
product: Br[CH:2]1C[S:1][PH:4][CH2:3]1
bonds: broken S1–C2; formed S1–P4, C2–C3
reaction energy: -59.5 kcal/mol

* * *

reactant: C1=C[PH:1][C:2]2=[CH:3]OC=1C2
product: C1=C[P:1]2[C@H:2]3CC=1O[C@@H:3]23
bonds: broken P1–H4; formed P1–C3, C2–H4
reaction energy: -28.2 kcal/mol